Lowest calculated barriers found (gas phase, no zero-point energy; products apart; ±0.6 kcal/mol)

# C=C(O)NC(=C)CC=N
* C=C([O-])/[NH+]=C(\C)CC=N, barrier 30.3 kcal/mol; ΔE = 15.5 kcal/mol
* C#N.C=C(C)NC(=C)O, barrier 41.8 kcal/mol; ΔE = 9.6 kcal/mol
* C=C(N)CC=N.C=C=O, barrier 45.8 kcal/mol; ΔE = 14.1 kcal/mol
* C=C(CC=N)NC(C)=O, barrier 46.2 kcal/mol; ΔE = -24.7 kcal/mol
* C=C=NC(=C)CC=N.O, barrier 61.6 kcal/mol; ΔE = 24.3 kcal/mol
* C#CCC=N.CC(=N)O, barrier 66.2 kcal/mol; ΔE = 22.1 kcal/mol
* C=C(CC=N)/N=C(\C)O, barrier 74.6 kcal/mol; ΔE = -11.9 kcal/mol